[1,3] shift of a group, calculated barrier (gas phase, electronic energies; closed-shell steps only)

barrier in eV
COC1(Br)C=C1F>>COC1=CC1(F)Br  1.00 ± 0.02
NC1(C#CO)CC1(O)O>>NC1=C=C(O)CC1(O)O  2.11 ± 0.03
C=C(Cl)C(Br)CC>>CC/C=C(/Cl)CBr  2.11 ± 0.09
COC(F)/C=C\S>>CO/C=C/C(F)S  2.53 ± 0.02
COC(Cl)C#CC(C)(C)F>>COC=C=C(Cl)C(C)(C)F  1.78 ± 0.03
COC1NNC=C1C>>CO[C@H]1N[C@@]1(C)C=N  2.23 ± 0.09
COOC(=S)[SiH2]NO>>COSC(=O)[SiH2]NO  0.54 ± 0.09
CC(C)C#CCCl>>C=C=C(Cl)C(C)C  2.38 ± 0.02
C=CNC(=C)N(C)PC>>C=CCC(=N)N(C)PC  2.71 ± 0.03
COC1(Br)C=C1F>>COC1(F)C=C1Br  2.61 ± 0.02
C/C=C(\C)CPCC>>C=C(C)C(C)PCC  2.14 ± 0.02
COC1(Br)C=C1F>>COC1=C(F)C1Br  1.00 ± 0.02
CC(C)=C(Br)C1=COCC1>>CC(C)=C(Br)C1(C=O)CC1  2.30 ± 0.03
O=C(S[SiH3])[SiH](F)S>>F[SiH](S)C(=S)O[SiH3]  0.59 ± 0.02
C=C(N)PF>>NC(=P)CF  3.24 ± 0.02